[R]n1cccc1: calculated barriers for 8 substituents R (gas phase, electronic energies; closed-shell steps only; lowest routes found; from a machine-learned potential, ±2 kJ/mol)

R = trimethylsilyl: C[Si](C)(C)n1cccc1 → C=C=C/C=N/[Si](C)(C)C

| R | barrier (kJ/mol) | reaction energy (kJ/mol) |
|---|---|---|
| dimethylamino | 437 | 147 |
| cyanomethyl | 449 | 169 |
| fluoromethyl | 452 | 170 |
| 4-fluorophenyl | 455 | 178 |
| methyl | 459 | 176 |
| ethyl | 460 | 177 |
| cyclobutyl | 471 | 176 |
| trimethylsilyl | 475 | 199 |